[1,2] hydrogen shift: 12 computed examples (electronic energies, gas phase; closed-shell steps only; from a machine-learned potential)

barrier, reaction energy in kcal/mol
CC(C=N)OC#CS>>CC(C=N)[O+]=C=C[S-]  43.9 ± 0.6  +17.9 ± 0.6
COC1CN=CN1O>>COC1CN=C[NH+]1[O-]  53.6 ± 0.6  +24.8 ± 0.6
ClSC1CCPSC1>>Cl[SH+][C-]1CCPSC1  61.8 ± 0.6  +29.5 ± 0.6
C/[O+]=C(\O)Cc1ccc(Cl)cc1>>CO/C(O)=C/C1C=C[C+](Cl)C=C1  62.1 ± 0.9  +40.9 ± 0.9
O=C1CC=CSC1>>O=C1CC[C]SC1  65.5 ± 0.5  +43.4 ± 0.5
CC[C@H](C)[C@H]1CN1C>>CCC(C)[C-]1C[NH+]1C  69.6 ± 0.6  +49.4 ± 0.6
CC(=O)Nc1ccc(N)[nH]1>>CC([O-])/N=C1\C=CC(=[NH2+])N1  72.2 ± 0.8  +66.4 ± 0.7
O=C(O)Cc1ccc(C(F)F)[nH]1>>[O-]/C(O)=C\C1C=CC(C(F)F)=[NH+]1  74.3 ± 0.8  +73.2 ± 2.2
C[C@H]1N[SiH2]CC[C@@H]1Cl>>C[C@H]1[NH2+][SiH-]CC[C@@H]1Cl  75.3 ± 0.6  +36.5 ± 0.6
CC1=NC(C)CS1>>CC1=[NH+][C-](C)CS1  77.0 ± 0.5  +44.2 ± 0.5
CC(=O)Nc1ccc(B(O)O)[nH]1>>CC([O-])/N=C1\C=CC(B(O)O)=[NH+]1  78.9 ± 0.9  +77.5 ± 2.2
CCCC/C=N\CC>>CCCC[C]NCC  80.5 ± 0.6  +30.9 ± 0.6